Loss of ethylene: 6 computed examples (gas phase, electronic energies; products apart; closed-shell steps only; ±3 kJ/mol)

reaction energy in kJ/mol
- CCS/C(C)=N/C → C=C.CNC(C)=S: 60
- CCO/C(CCN)=N/SC → C=C.CS/N=C(/O)CCN: 76
- C=CC(=C)N(C)CC → C=C.C=C/C(C)=N/C: 70
- CCCSCN(C)CC → C=C.CCCSCNC: 90
- CCC/N=C(\N)OCC → C=C.CCCNC(N)=O: 10
- CCON(C)C(C)O → C=C.CC(O)N(C)O: 83